Isomers, calculated energies in kcal/mol (gas phase, electronic energies; best shapes found; machine-learned potential, ±0.6 kcal/mol)

NC[C@H]1C[C@H](F)CC1=O  0.0
C[C@H](F)C[C@@H]1CNC1=O  3.7
C[C@H](F)C[C@H]1CNC1=O  4.3
CC(F)CC(=C=O)CN  21.6
C[C@H](F)C[C@]1(C=O)CN1  26.3
C[C@]1(F)C[C@]1(C=O)CN  26.6
CC(F)CC1=C(O)NC1  32.6

C/N=C1\CCCC1(C)O  0.0
CCC/C(=N\C)C(C)=O  5.4
[CH2-][N+]1=C(CCC)C1(C)O  68.2